Reactions found by calculation (gas phase, no zero-point energy; products apart; from a machine-learned potential, ±0.6 kcal/mol)

C=N[C:1]#C[C:2](=O)[O:3][CH2:4][Cl:5] → C=N[C:1](=C=[C:2]=O)[Cl:5].[O:3]=[CH2:4] (loss of formaldehyde): broken C2–O3, C4–Cl5; formed C1–Cl5; activation energy 46.1 kcal/mol, ΔE 24.4 kcal/mol

C=N[C:1]#C[C:2](=O)[O:3][CH2:4]Cl → C=N[CH:1]=C=[C:2]=O.Cl[CH:4]=[O:3] (fragmentation): broken C2–O3, C4–H5; formed C1–H5; activation energy 52.2 kcal/mol, ΔE 14.1 kcal/mol

C=N[C:1]#C[C:2](=O)[O:3]CCl → C=N[C:1](=C=[C:2]=O)[O:3]CCl ([1,3] shift of a group): broken C2–O3; formed C1–O3; activation energy 54.1 kcal/mol, ΔE 3.5 kcal/mol

ClCOC(C#CN=[CH2:1])=[O:2] → ClCOC1=C=C=N[CH2:1][O:2]1 (ring closure (ring of 6)): formed C1–O2; activation energy 55.8 kcal/mol, ΔE 45.1 kcal/mol

O=[C:2](C#CN=[CH2:1])[O:3]CCl → O=[C:2]=C=C=N[CH2:1][O:3]CCl ([1,5] shift of a group): broken C2–O3; formed C1–O3; activation energy 64.5 kcal/mol, ΔE -3.1 kcal/mol

ClCOC(C#[C:2]N=[CH2:1])=[O:3] → ClCOC(=C=[C:2]1N=[CH:1]1)[OH:3] (rearrangement): broken C1–H4; formed C1–C2, O3–H4; activation energy 79.5 kcal/mol, ΔE 50.2 kcal/mol